Calculated reaction path (gas phase, no zero-point energy; from a machine-learned potential, ±0.06 eV)

C=CC(=O)[SiH](C)ON → C=CC(=O)O[SiH](C)N

17
reactant, positions in Å
C 2.30 0.74 -1.19
C 1.80 1.67 -0.38
C 0.48 1.54 0.26
O 0.07 2.42 1.02
Si -0.83 0.15 0.09
C -1.29 -0.40 1.79
O -0.20 -1.09 -0.84
N -1.29 -2.04 -0.98
H 1.76 -0.17 -1.41
H 3.27 0.87 -1.65
H 2.33 2.58 -0.14
H -1.97 0.76 -0.62
H -2.16 -1.06 1.75
H -0.47 -0.93 2.27
H -1.54 0.47 2.40
H -1.38 -2.14 -1.99
H -0.89 -2.91 -0.65

17
transition state, 1.74 eV above the reactant
C 2.43 0.78 -1.23
C 1.84 1.65 -0.42
C 0.53 1.40 0.22
O 0.04 2.18 1.00
Si -0.89 -0.19 -0.06
C -1.24 -0.48 1.74
O 0.22 -1.03 -0.88
N -1.59 -1.81 -0.81
H 1.96 -0.17 -1.46
H 3.39 1.01 -1.67
H 2.28 2.61 -0.17
H -1.83 0.73 -0.72
H -2.12 -1.11 1.88
H -0.39 -0.98 2.22
H -1.40 0.46 2.26
H -1.77 -1.89 -1.80
H -1.44 -2.72 -0.40

17
product, -3.55 eV relative to the reactant
C 2.79 0.66 -1.31
C 2.11 1.51 -0.55
C 0.73 1.26 -0.07
O 0.12 2.05 0.60
Si -1.36 -0.33 -0.00
C -1.44 -0.53 1.83
O 0.22 0.08 -0.45
N -1.77 -1.80 -0.76
H 2.35 -0.27 -1.62
H 3.79 0.89 -1.64
H 2.52 2.46 -0.23
H -2.24 0.71 -0.56
H -2.45 -0.79 2.14
H -0.77 -1.32 2.16
H -1.14 0.39 2.32
H -2.02 -1.84 -1.73
H -1.42 -2.68 -0.42

Changing bonds at start, saddle and product (Å; atoms numbered as listed): C3-Si5 1.91, 2.14, 2.63; O7-N8 1.45, 1.98, 2.75; C3-O7 2.93, 2.68, 1.34; Si5-N8 2.48, 1.92, 1.70


C[C@H]1CC[C@@H]1C(=O)N=O → C=CCC/C=C(/O)N=O

18
reactant, positions in Å
C -0.04 0.24 -2.11
C 0.29 0.38 -0.65
C -0.23 1.61 0.14
C -0.46 0.68 1.35
C -0.49 -0.51 0.36
C 0.12 -1.83 0.68
O -0.23 -2.91 0.28
N 1.38 -1.80 1.48
O 1.13 -1.82 2.67
H 0.49 0.98 -2.71
H -1.11 0.37 -2.28
H 0.24 -0.75 -2.48
H 1.36 0.27 -0.47
H 0.44 2.45 0.27
H -1.17 1.96 -0.28
H 0.41 0.64 2.00
H -1.35 0.83 1.96
H -1.50 -0.69 -0.01

18
transition state, 2.19 eV above the reactant
C 0.12 0.04 -1.94
C 0.38 0.62 -0.69
C -0.42 1.59 0.17
C -0.53 0.74 1.44
C -0.72 -0.55 0.69
C 0.11 -1.62 0.41
O 0.01 -2.23 -0.71
N 1.36 -1.82 1.14
O 1.26 -1.58 2.32
H 0.97 -0.11 -2.60
H -0.81 0.29 -2.44
H 0.01 -1.25 -1.52
H 1.39 0.49 -0.31
H 0.09 2.55 0.28
H -1.40 1.76 -0.27
H 0.40 0.75 2.01
H -1.35 1.00 2.11
H -1.62 -0.56 0.08

18
product, 0.40 eV relative to the reactant
C 0.26 1.42 -2.31
C 0.65 1.51 -1.04
C -0.29 1.60 0.13
C -0.13 0.41 1.08
C -0.48 -0.88 0.41
C -0.19 -2.13 0.81
O -0.50 -3.27 0.15
N 0.62 -2.48 1.95
O 0.72 -1.60 2.78
H 0.98 1.34 -3.11
H -0.79 1.43 -2.58
H -0.99 -3.05 -0.64
H 1.71 1.49 -0.80
H -0.10 2.51 0.68
H -1.32 1.65 -0.24
H 0.89 0.37 1.47
H -0.77 0.56 1.96
H -1.01 -0.80 -0.54

Changing bonds at start, saddle and product (Å; atoms numbered as listed): C1-H12 1.09, 1.36, 4.93; C2-C5 1.56, 2.11, 3.01; O7-H12 3.53, 1.28, 0.96


C=C1COCC(C)(C)C1C → C=C(C)C(C)C(C)(C)C=O

26
reactant, positions in Å
C 1.18 0.81 2.30
C 1.00 0.11 1.18
C 2.13 -0.23 0.24
O 1.67 -0.35 -1.09
C 0.69 0.63 -1.37
C -0.64 0.32 -0.67
C -1.36 1.64 -0.39
C -1.51 -0.54 -1.58
C -0.34 -0.39 0.69
C -0.34 -1.92 0.65
H 0.35 1.02 2.96
H 2.15 1.18 2.58
H 2.58 -1.19 0.50
H 2.91 0.54 0.31
H 0.56 0.65 -2.45
H 1.06 1.61 -1.05
H -0.80 2.24 0.33
H -1.46 2.22 -1.31
H -2.36 1.46 0.00
H -2.44 -0.84 -1.08
H -1.78 0.03 -2.47
H -0.99 -1.44 -1.90
H -1.10 -0.07 1.41
H 0.38 -2.30 -0.07
H -0.09 -2.31 1.63
H -1.33 -2.30 0.38

26
transition state, 2.50 eV above the reactant
C 1.32 1.30 1.38
C 1.12 -0.08 1.20
C 2.12 -0.70 0.45
O 1.68 0.06 -1.25
C 0.72 0.91 -1.06
C -0.59 0.30 -0.57
C -1.64 1.40 -0.38
C -1.07 -0.69 -1.63
C -0.30 -0.42 0.85
C -0.62 -1.90 0.90
H 0.56 1.89 1.88
H 2.33 1.68 1.45
H 2.01 -1.72 0.12
H 3.14 -0.34 0.53
H 0.69 1.76 -1.74
H 1.02 1.61 0.03
H -1.31 2.14 0.34
H -1.84 1.91 -1.33
H -2.58 0.97 -0.02
H -2.00 -1.17 -1.33
H -1.26 -0.16 -2.57
H -0.32 -1.45 -1.83
H -0.96 0.08 1.57
H -0.03 -2.48 0.19
H -0.40 -2.29 1.90
H -1.67 -2.09 0.69

26
product, -0.08 eV relative to the reactant
C 0.45 1.24 2.26
C 0.87 0.25 1.21
C 2.16 -0.03 1.00
O 0.77 -0.99 -2.69
C 0.70 -0.13 -1.84
C -0.51 0.12 -0.96
C -0.70 1.64 -0.89
C -1.74 -0.53 -1.58
C -0.25 -0.46 0.46
C -0.04 -1.97 0.45
H -0.15 0.74 3.02
H 1.31 1.70 2.74
H 2.49 -0.77 0.29
H 2.94 0.49 1.56
H 1.56 0.54 -1.65
H -0.17 2.02 1.83
H 0.19 2.14 -0.52
H -0.93 2.04 -1.88
H -1.53 1.88 -0.23
H -2.59 -0.43 -0.91
H -1.99 -0.04 -2.52
H -1.57 -1.58 -1.80
H -1.17 -0.25 1.01
H 0.81 -2.26 -0.16
H 0.14 -2.33 1.47
H -0.91 -2.49 0.06

Changing bonds at start, saddle and product (Å; atoms numbered as listed): C3-O4 1.42, 1.91, 4.06; C5-H16 1.10, 1.33, 4.34; C1-H16 3.44, 1.42, 1.09